Computed reactions, easiest found (gas phase, no zero-point energy; relative to separate molecules; products apart, ions in contact; closed-shell steps only)

Start: C=C(N)OCO.C=C(O)C(=O)S
- C=C(O)C(=O)[S-].CC(=[NH2+])OCO: Ea = 5 ± 1 kcal/mol, reaction energy -3 ± 1 kcal/mol  (hydrogen transfer between molecules)
- C=C(NC(O)(S)C(=C)O)OCO: Ea = 40 ± 1 kcal/mol, reaction energy +4 ± 1 kcal/mol  (addition)
- C=C(NC/C(O)=C(/O)S)OCO: Ea = 59 ± 1 kcal/mol, reaction energy +2 ± 1 kcal/mol  (addition)


Start: C=C=C=C(C)[BH2-]CC(=O)C=[NH2+]
- BC(C)=C=C=C.C=C(O)C=N: Ea = 9 ± 1 kcal/mol, reaction energy 0 ± 1 kcal/mol
- BC(C)=C=C=C.CC(=O)C=N: Ea = 30 ± 1 kcal/mol, reaction energy -4 ± 1 kcal/mol


Start: CC1C=NSC(C(P)=C=N)=N1
- CC1C=NS/C(=C(\P)C#N)N1: Ea = 28 ± 1 kcal/mol, reaction energy -18 ± 1 kcal/mol  ([1,5] hydrogen shift)
- C#N.C/C=N/C(=S)C(P)=C=N: Ea = 43 ± 1 kcal/mol, reaction energy +15 ± 1 kcal/mol  (retro-[4+2] cycloaddition)
- CC1C=NSC(C(=P)C=N)=N1: Ea = 47 ± 1 kcal/mol, reaction energy -5 ± 1 kcal/mol  ([1,3] hydrogen shift)
- C/C=C\N=S.N#CC(P)=C=N: Ea = 62 ± 2 kcal/mol, reaction energy +45 ± 2 kcal/mol  (retro-[4+2] cycloaddition)
- CC1=NC2(C(P)=C=N)SN2C1: Ea = 65 ± 1 kcal/mol, reaction energy +14 ± 1 kcal/mol


Start: C/N=C1/CC(C#CN)CO1
- C/N=C1/CC(C=C=N)CO1: Ea = 75 ± 1 kcal/mol, reaction energy -11 ± 1 kcal/mol
- C/N=C/CC(C#CN)C=O: Ea = 83 ± 1 kcal/mol, reaction energy +11 ± 1 kcal/mol
- C=C(C#CN)C/C(O)=N/C: Ea = 84 ± 1 kcal/mol, reaction energy +7 ± 1 kcal/mol